Calculated relative energies of isomers, kcal/mol (gas phase, electronic energies; best shapes found; ±0.6 kcal/mol)

| isomer | energy |
|---|---|
| N=NC1(C=C=O)CO1 | 0.0 |
| N=NC(=C=C=O)CO | 3.1 |
| NN1C(=C=O)C12CO2 | 40.3 |

| isomer | energy |
|---|---|
| C#CCC(C)/C=C/N | 0.0 |
| C#CCC(N)CC=C | 4.4 |
| C[C@@H]1C=C=C[C@H](N)C1 | 9.9 |